[1,6] hydrogen shift: 4 computed examples (gas phase, no zero-point energy; closed-shell steps only)

reaction energy in kcal/mol
C=C1CC(C(N)=S)N1C | CC1=[N+](C)C(C(=N)[S-])C1 | +22.3 ± 0.6
C=C=C/C(F)=N\C(N)=N/N | C=C/C=C(/F)[N-]C(=N)N=[NH2+] | +20.8 ± 2.1
COCC/[O+]=C/CCl | C=[O+]CCOCCCl | +1.1 ± 0.6
C/C(=C/C1=[PH]=N1)C(F)Cl | C=C(/C=C1\NP1)C(F)Cl | +8.3 ± 0.6